[1,3] hydrogen shift, calculated (gas phase, electronic energies; closed-shell steps only; from a machine-learned potential, ±2 kJ/mol)

reaction energy, barrier in kJ/mol
CCN=C=CC(=O)S | CCN=C=CC(O)=S | 2 | 122
C=C(S)NC(C)(C)CP | CC(=S)NC(C)(C)CP | -86 | 169
O=S([O-])CF | [O-]/S(O)=C\F | 175 | 193
C=C(C(N)=O)C(N)=O | C=C(C(=N)O)C(N)=O | 58 | 194
O=S([O-])CCO | [O-]/S(O)=C/CO | 149 | 212
CC(=S)S(C)(=O)=O | C=S(=O)(O)C(C)=S | 198 | 270